Isomers, calculated energies in kcal/mol (gas phase, no zero-point energy; best shapes found; machine-learned potential)

| isomer | energy |
|---|---|
| OC1CNC1=C=C=C=S | 0 |
| O/C=C1\C#CC(=S)CN1 | 1 ± 1 |
| [OH+]=CCNC#CC#C[S-] | 36 ± 2 |

---

| isomer | energy |
|---|---|
| COC1=CCC=NC1C | 0 |
| CO[C@H]1C(C)=N[C@H]2C[C@@H]12 | 11 ± 1 |
| CO[C@]12C=CCN1[C@H]2C | 22 ± 1 |

---

| isomer | energy |
|---|---|
| NC(=O)N1CCCOC1 | 0 |
| C=CCN(CO)C(N)=O | 8 ± 1 |
| N=C(O)N1CCCOC1 | 16 ± 1 |
| C=CCOC/N=C(\N)O | 28 ± 1 |
| N/C1=N\COCCCO1 | 29 ± 1 |
| N=C([O-])[NH+]1CCCOC1 | 31 ± 1 |

---

| isomer | energy |
|---|---|
| C=N/C(=C\S)C(C)C | 0 |
| C/N=C(/C=S)C(C)C | 0 |
| CNC(=C=S)C(C)C | 7 ± 1 |
| CC(C)C1=CSN1C | 11 ± 1 |
| CN1C(C=S)C1(C)C | 12 ± 1 |

---

| isomer | energy |
|---|---|
| C[C@@](Br)(C#N)[C@@H](F)Cl | 0 |
| C[C@]1(F)N=C(Br)[C@@H]1Cl | 14 ± 1 |
| C[C@@]1(Cl)C(Br)=N[C@H]1F | 16 ± 1 |
| C[C@]1([C@@H](F)Cl)N=C1Br | 34 ± 1 |
| C/C(=N\[C]Br)C(F)Cl | 43 ± 1 |

---

| isomer | energy |
|---|---|
| CCC1CC(=O)ON1 | 0 |
| CCC1C=C(O)ON1 | 25 ± 1 |
| CCC(C=C=O)NO | 31 ± 1 |
| CC[C@H]1C[C@]2(O)ON12 | 36 ± 1 |
| CCC1C=C([O-])O[NH2+]1 | 44 ± 1 |

---

| isomer | energy |
|---|---|
| CCC1C[BH2-][S+]=C1C(C)=S | 0 |
| CCC1C[BH-]2[SH+]C21C(C)=S | 6 ± 1 |
| CCC(CBS)C1=C(C)S1 | 9 ± 1 |
| C=C(S)C12[SH+][BH-]1CC2CC | 14 ± 1 |
| CCC1CB[SH+]/C1=C(\C)[S-] | 24 ± 1 |

---

| isomer | energy |
|---|---|
| NC1=NCC=C1N=C=O | 0 |
| NC1=C(N=C=O)CC=N1 | 6 ± 1 |
| O=C1N=C2CC=NC2N1 | 7 ± 1 |
| NC1=NC=CC1N=C=O | 7 ± 1 |
| NC1=NC=C/C1=N\C=O | 18 ± 1 |
| N=C1N=CC/C1=N/C=O | 22 ± 1 |
| N=C1N=CCC12NC2=O | 38 ± 1 |
| NC12N=CCC1=NC2=O | 48 ± 1 |
| NC1=C=NC(=O)CC=N1 | 52 ± 1 |

---

| isomer | energy |
|---|---|
| C=C(C=C=C=O)C(F)=S | 0 |
| C=CC(=C=C=O)C(F)=S | 0 |
| O=C=C1[C@H]2C[C@@]12C(F)=S | 23 ± 1 |

---

| isomer | energy |
|---|---|
| C[C@H]1C[C@@H](S)C[C@H]1O | 0 |
| CCCC(S)CC=O | 8 ± 1 |
| CC(C)C(O)CC=S | 15 ± 1 |
| C[C@@H](O)[C@@H](C)CC=S | 15 ± 1 |